Loss of ammonia: 12 computed examples (gas phase, no zero-point energy; products apart; closed-shell steps only; ±0.6 kcal/mol)

(reaction energy; kcal/mol)
C/C(O)=C1\CN1N | CC(=O)C1=NC1.N | -19.4
C=C(C)N1C=CCC1N | C=C(C)n1cccc1.N | -3.0
NCC(N)(CS)NO | N.NC/C(CS)=N/O | 6.4
CCC(C)(CCN)CON | C=CC(C)(CC)CON.N | 13.7
C[C@@H](CS)C[C@H](N)O | CC(/C=C/O)CS.N | 17.9
CC1=C(C)[C@@H](N)C[C@@H]1C | CC1=CCC(C)=C1C.N | 9.7
C[C@@H]1CC=C[C@H](N)N1 | CC1CC=CC=N1.N | 10.3
CN(S)NCN | C=NN(C)S.N | 8.8
CC(C)[C@@](N)(F)[C@@H](C)Cl | CC(C)=C(F)C(C)Cl.N | 23.3
C[C@@H]1CC=C[C@H](N)N1 | CC1C=CC=CN1.N | 11.0
C/N=C(\C)SC(S)C(C)(N)N | C/N=C(\C)SC(S)C(C)=N.N | 13.7
CS[C@@H](C)C[C@@](N)(O)CF | CSC(C)CC(=O)CF.N | 9.9